Isomers, calculated energies in kJ/mol (gas phase, no zero-point energy; best shapes found; ±2 kJ/mol)

isomer,energy
CC(=O)C(=S)CO,0
C=C(SO)C(C)=O,28
CC12O[S+]1[C-]2CO,120